Isomers, calculated energies in kcal/mol (gas phase, electronic energies; best shapes found; ±0.5 kcal/mol)

C=C=CC(=N)[SiH3]  0.0
C=C=C=C(N)[SiH3]  7.9
CC#CC(N)=[SiH2]  17.1
NC1C#CC[SiH2]1  34.4

---

CCC1NCCN=C1C  0.0
C=C1NCCNC1CC  6.5
CC[C@H]1N2CCN[C@]12C  15.6
C=N[C@H](C)[C@H](CC)N=C  20.0
C=N[C@H](C)[C@@H](CC)N=C  22.3

---

C=C(NC=C=CBr)SC  0.0
CS[C@]1(C)N[C@H]1C#CBr  14.4
CS[C@@]1(C)[C@@H]2/C(=C\Br)N21  20.7

---

BrC1CNOPN1  0.0
N=CCNOPBr  4.6
NC1=[PH](Br)ONC1  13.0
BrNC1CNOP1  32.3
BrNC1C[NH2+]O[P-]1  68.0